Lowest calculated barriers found (gas phase, electronic energies; products apart; ±0.03 eV)

From C=C(OC)N(CC)OCS
* CCN1OCSC1(C)OC, barrier 1.09 eV   reaction energy -0.63 eV
* CC/N=C(/C)OC.O=CS, barrier 1.17 eV   reaction energy -1.67 eV
* C=C(/N=C/C)OC.OCS, barrier 2.38 eV   reaction energy -0.97 eV